Computed reactions, easiest found (electronic energies, gas phase; products apart; closed-shell steps only; from a machine-learned potential)

reaction, barrier, reaction energy (eV)
C=C(O)CCl >> CC(=O)CCl  2.59 ± 0.02  -0.44 ± 0.02
C=C(O)CCl >> C/C(O)=C/Cl  3.21 ± 0.02  -0.19 ± 0.02
C=C(O)CCl >> C#CCCl.O  3.59 ± 0.02  1.42 ± 0.02
C=C(O)CCl >> C=C=CCl.O  3.62 ± 0.02  1.38 ± 0.02
C=C(O)CCl >> C=C=O.CCl  4.15 ± 0.02  0.69 ± 0.02
CS/C=C(\O)CCC(=O)O >> CS/C=C1/CCC(=O)O1.O  2.31 ± 0.03  0.60 ± 0.03
CS/C=C(\O)CCC(=O)O >> CSCC1(O)CCC(=O)O1  2.33 ± 0.03  -0.34 ± 0.03
CS/C=C(\O)CCC(=O)O >> CSCC(=O)CCC(=O)O  2.74 ± 0.03  -0.27 ± 0.03
CS/C=C(\O)CCC(=O)O >> C.O=C(O)CCC(=O)C=S  2.75 ± 0.03  0.62 ± 0.03
CS/C=C(\O)CCC(=O)O >> CC/C(O)=C/SC.O=C=O  3.62 ± 0.03  -0.20 ± 0.03
CS/C=C(\O)CCC(=O)O >> CS/C=C(\O)CC=C(O)O  3.66 ± 0.03  1.12 ± 0.03
CS/C=C(\O)CCC(=O)O >> CS/C=C(\O)CC=C=O.O  3.66 ± 0.03  1.69 ± 0.03
C/C(O)=C\[N+](=O)[O-] >> C=C(O)/C=[N+](/[O-])O  1.52 ± 0.02  0.54 ± 0.02
C/C(O)=C\[N+](=O)[O-] >> CC1(O)C=[N+]([O-])O1  1.61 ± 0.02  0.77 ± 0.02
C/C(O)=C\[N+](=O)[O-] >> CC(O)=C=[N+]([O-])O  2.48 ± 0.02  1.62 ± 0.02
C/C(O)=C\[N+](=O)[O-] >> C/C(O)=C\ON=O  2.73 ± 0.02  0.17 ± 0.02
C/C(O)=C\[N+](=O)[O-] >> CC(=O)/C=[N+](\[O-])O  2.91 ± 0.02  0.01 ± 0.02
C=CC/C(O)=C/C1CO1 >> C=CCC(=O)/C=C\CO  0.77 ± 0.02  -0.73 ± 0.02
C=CC/C(O)=C/C1CO1 >> C=CCC(=O)/C=C/CO  1.49 ± 0.02  -0.74 ± 0.02
C=CC/C(O)=C/C1CO1 >> C[C@H]1CC(=O)[C@H]1[C@@H]1CO1  1.99 ± 0.02  -0.21 ± 0.02
C=CC/C(O)=C/C1CO1 >> C=CC/C(O)=C/CC=O  2.23 ± 0.09  -0.83 ± 0.02
C=CC/C(O)=C/C1CO1 >> C=CC/C(O)=C/C(C)=O  2.71 ± 0.09  -1.65 ± 0.02
C=CC/C(O)=C/C1CO1 >> C=CCC(O)/C=C\C=O  2.97 ± 0.09  -0.61 ± 0.02
C=C(O)CC(C)(C)C >> CC(=O)CC(C)(C)C  2.47 ± 0.01  -0.49 ± 0.01
C=C(O)CC(C)(C)C >> C#CCC(C)(C)C.O  3.61 ± 0.01  1.23 ± 0.01
C=C(O)CC(C)(C)C >> C=C=CC(C)(C)C.O  3.71 ± 0.01  1.23 ± 0.01
C=C(O)CC(C)(C)C >> C=C=O.CC(C)(C)C  3.91 ± 0.02  0.66 ± 0.01
CCC/C(O)=C/Oc1ccccc1 >> CCCC(=O)C=O.c1ccccc1  3.01 ± 0.02  0.15 ± 0.02